Isomers by computed energy, kcal/mol (gas phase, no zero-point energy; best shapes found; machine-learned potential)

isomer,energy
COCC1(N)CCSC1,0.0
COC/C(N)=C/CSC,14.8 ± 0.6
COCC(=N)CCSC,15.1 ± 0.6

isomer,energy
COCC(C)(O)NP,0.0
CNC(O)(P)COC,15.4 ± 0.6
COCC(C)(P)NO,43.7 ± 0.6
COCC(C)(P)[NH2+][O-],60.8 ± 0.6

isomer,energy
C[C@@H]1CO[C@@H](Cl)C(F)=N1,0.0
CC1=NC(F)(Cl)COC1,2.2 ± 0.6
FC1=NCC(Cl)COC1,6.9 ± 0.6
FCC1COCC(Cl)=N1,7.5 ± 0.6
FC1(Cl)COC=CCN1,11.7 ± 0.6
F[C@@]1(Cl)COC[C@H]2CN21,25.0 ± 0.6

isomer,energy
S/N=C1\CON=C1Cl,0.0
CC(=C=N[O-])/N=[S+]\Cl,12.6 ± 2.1
[O-][N+]1=C(Cl)/C(=N/S)C1,22.6 ± 2.1
C=C(N=S)/C(Cl)=N\O,31.2 ± 2.1
C/C(N=S)=C(/Cl)N=O,35.2 ± 2.1

isomer,energy
CC1OC(=O)C(O)=C1F,0.0
C[C@@H]1OC(=O)C(=O)[C@@H]1F,5.4 ± 0.6
CC(=O)C(F)C(=O)C=O,19.4 ± 0.6
CC(=O)C(F)C(O)=C=O,33.0 ± 0.6

isomer,energy
C=C(C)C(=N)CS,0.0
C[C@@H]1CN[C@]12CS2,11.9 ± 0.5
CC1=C(CS)NC1,16.6 ± 0.5
CC1[CH-][NH+]=C1CS,52.0 ± 0.5
CC1=C([CH-]S)[NH2+]C1,58.1 ± 0.5

isomer,energy
O=C1C=C(S)CO1,0.0
O=C1CC(=S)CO1,3.4 ± 0.5
O=C1CC(S)=CO1,6.0 ± 0.5
OC1=CC(=S)CO1,10.4 ± 0.5
O=C=CC(=S)CO,24.8 ± 0.5
O=CCC(=S)C=O,24.8 ± 0.5

isomer,energy
CC1(CN)SNCCC1=O,0.0
C=NSC(C)(CN)C(C)=O,12.9 ± 0.7
C=C1OCNSC1(C)CN,15.8 ± 0.7
C=C(OC=N)C(C)(S)CN,16.7 ± 0.7
C=NSC(C)(CN)C(=C)O,22.5 ± 0.7

isomer,energy
C=CC(Cl)(CN)C(=O)CF,0.0
C=C[C@@]1(Cl)CN[C@]1(O)CF,8.2 ± 0.7
C=CC(Cl)(CN)/C(O)=C\F,9.9 ± 0.7

isomer,energy
C=C1/C(=C\OC)C1C,0.0
C=CC(C)C#COC,0.9 ± 0.3
C=C/C(C)=C\[C]OC,14.1 ± 0.3
COC1=C2[C@@H](C)[C@H]2C1,31.2 ± 0.3